Loss of acetone, calculated barrier and reaction energy (gas phase, electronic energies; products apart; closed-shell steps only; machine-learned potential, ±0.6 kcal/mol)

barrier, reaction energy in kcal/mol
- C=N/C(=C/F)CC(C)(C)O → C=NC(=C)CF.CC(C)=O: 49.8, +13.2
- CC(C)(C)OC(=O)F → CC(=O)F.CC(C)=O: 96.0, +13.3
- C=C(C(C)C)C(C)(C)O → C=CC(C)C.CC(C)=O: 85.7, +9.5
- CC(CCF)C(C)(C)O → CC(C)=O.CCCCF: 87.2, +8.5
- CC(C)(O)[SiH2]O → CC(C)=O.[OH2+][SiH2-]: 63.6, +74.3